Calculated relative energies of isomers, kcal/mol (electronic energies, gas phase; best shapes found; ±0.6 kcal/mol)

| isomer | energy |
|---|---|
| S=C1CC(Cl)CCC=N1 | 0.0 |
| C=C(Cl)CCCN=C=S | 4.6 |
| SC1=CC(Cl)CCC=N1 | 8.7 |
| Cl[C@@H]1CCCN=C2S[C@H]21 | 14.5 |

| isomer | energy |
|---|---|
| C=CN1C[C@@H](S)O[C@@H]1C | 0.0 |
| C=CSC/C=N/C(C)O | 3.2 |
| C=CN(/C=C/S)C(C)O | 7.4 |
| C=CN(CC=S)C(C)O | 9.5 |
| C=CN1CCSOC1C | 10.1 |

| isomer | energy |
|---|---|
| CN1CCPCC1 | 0.0 |
| CC1PCCN1C | 1.9 |
| C=CN(C)CCP | 19.9 |

| isomer | energy |
|---|---|
| CCC1=C([SiH3])C(O)(SC)CC1 | 0.0 |
| CCC(CC)=C([SiH3])C(=O)SC | 0.8 |
| CC/C(=C\[SiH3])CCC(=O)SC | 1.0 |
| CC[C@@H]1CC[C@@]2(SC)O[C@@]12[SiH3] | 16.6 |

| isomer | energy |
|---|---|
| CO[C@@]1(SC)OCC[C@H]1Br | 0.0 |
| COC(O)(/C=C/CBr)SC | 8.8 |
| C=C[C@@H](Br)[C@](O)(OC)SC | 11.2 |

| isomer | energy |
|---|---|
| C=CB(NN=C)ON=S | 0.0 |
| C=CB(/N=N/C)ON=S | 21.9 |
| C/N=N/B=CCSN=O | 60.8 |

| isomer | energy |
|---|---|
| CC1=C(N)CCCN1N | 0.0 |
| CC1C(=N)CCCN1N | 0.6 |
| C=C1[C-](N)CCC[NH+]1N | 59.2 |
| CC1=C([NH3+])[CH-]CCN1N | 69.4 |

| isomer | energy |
|---|---|
| CCB1CC(C)(CN)CN1 | 0.0 |
| CCB(C/C(C)=C/N)NC | 14.1 |
| C=NB(CC)CC(C)CN | 27.1 |

| isomer | energy |
|---|---|
| C/C=C1\CC(=S)OBN1 | 0.0 |
| C/C=C1\C=C(S)OBN1 | 2.2 |
| CCc1cc(=[SH+])o[bH-]n1 | 8.1 |
| C=CC1=CC(S)OBN1 | 8.4 |
| SC1=CC2(CC2)NBO1 | 19.1 |
| C/C=C(\C=C=S)NBO | 19.2 |
| C[C@@H]1C2=C[C@@]1(S)OBN2 | 73.4 |

| isomer | energy |
|---|---|
| NC1=CCNOC1Cl | 0.0 |
| N#CCCNOCCl | 0.9 |
| N=C1CCNOC1Cl | 1.2 |
| N/C(=C\Cl)CCN=O | 15.5 |
| N[C@@]12CCN1O[C@@H]2Cl | 23.3 |